Easiest reactions found, calculated (electronic energies, gas phase; products in contact; machine-learned potential, ±0.5 kcal/mol)

Reactant: C/C([O-])=C\C(N)=O
Product: CC(=O)CC(=N)[O-]
Reaction energy: 3.7 kcal/mol
Barrier: 43.5 kcal/mol

Reactant: C/C([O-])=C\C(N)=O
Product: CC(N)([O-])C=C=O
Reaction energy: 43.4 kcal/mol
Barrier: 52.7 kcal/mol

Reactant: C/C([O-])=C\C(N)=O
Product: C=C(O)/C=C(/N)[O-]
Reaction energy: 11.2 kcal/mol
Barrier: 54.8 kcal/mol

Reactant: C/C([O-])=C\C(N)=O
Product: CC(O)=C=C(N)[O-]
Reaction energy: 37.8 kcal/mol
Barrier: 59.2 kcal/mol

Reactant: C/C([O-])=C\C(N)=O
Product: CC([O-])=C=C=O.N
Reaction energy: 24.9 kcal/mol
Barrier: 64.6 kcal/mol